Isomers by computed energy, eV (gas phase, no zero-point energy; best shapes found; from a machine-learned potential, ±0.03 eV)

| isomer | energy |
|---|---|
| NOC(CBr)C(=O)CC=O | 0.00 |
| NO/C(CBr)=C(/O)CC=O | 0.31 |
| NO/C(CBr)=C1\CC(O)O1 | 0.90 |